Calculated start, saddle point and product (gas phase, no zero-point energy; ±2 kJ/mol)

Cc1occ(F)c1C → C=C1OCC(F)=C1C ([1,5] hydrogen shift)

Start (Å)
C 1.310 1.502 -0.435
C 0.236 0.490 -0.561
O -0.434 0.454 -1.748
C -1.364 -0.540 -1.667
C -1.269 -1.110 -0.447
F -2.012 -2.113 0.022
C -0.236 -0.459 0.292
C 0.210 -0.781 1.682
H 2.112 1.312 -1.147
H 1.727 1.470 0.567
H 0.926 2.505 -0.620
H -1.988 -0.711 -2.523
H -0.508 -1.442 2.161
H 1.177 -1.283 1.685
H 0.297 0.119 2.289

Saddle point (Å), 360 kJ/mol above the start
C 0.922 1.463 -0.455
C 0.820 0.088 -0.713
O 0.179 -0.019 -1.939
C -1.139 -0.010 -1.479
C -1.107 -0.791 -0.284
F -2.199 -1.228 0.336
C 0.155 -0.759 0.235
C 0.593 -1.074 1.621
H 1.207 2.115 -1.268
H 1.177 1.802 0.542
H -0.625 1.354 -0.768
H -1.911 -0.079 -2.233
H -0.100 -1.766 2.094
H 1.587 -1.517 1.632
H 0.624 -0.166 2.227

Product (Å), 41 kJ/mol from the start
C 1.820 1.068 -0.446
C 0.611 0.517 -0.564
O -0.155 0.674 -1.700
C -1.387 -0.021 -1.546
C -1.266 -0.615 -0.185
F -2.254 -1.355 0.311
C -0.110 -0.309 0.400
C 0.399 -0.686 1.744
H 2.243 1.658 -1.243
H 2.385 0.915 0.459
H -2.219 0.681 -1.622
H -1.487 -0.776 -2.327
H -0.294 -1.359 2.244
H 1.366 -1.180 1.662
H 0.532 0.200 2.364

Changing bonds at start, saddle and product (Å; atoms numbered as listed): C1–H11 1.09, 1.58, 4.23; C4–H11 3.95, 1.62, 1.09